[1,3] shift of a group, calculated barrier and reaction energy (gas phase, electronic energies; closed-shell steps only)

(barrier, reaction energy; kcal/mol)
COCC(O)C#CN | COCC=C=C(N)O | 63.8 ± 0.6 | -4.3 ± 0.6
N=C1N=NCCC(=O)O1 | O=C1CCN=NC(=O)N1 | 38.4 ± 0.7 | -20.6 ± 0.6
CC(=O)C(=S)C(=O)N1CO1 | CC(=O)C(=S)C1=NOCO1 | 39.3 ± 0.7 | -20.0 ± 0.7
CC(=C=CO)CF | C#CC(C)(O)CF | 68.2 ± 0.5 | +1.3 ± 0.5
CC(S)SC=O | CC(S)OC=S | 53.1 ± 0.4 | +8.6 ± 0.4
C/[S+]=C(/CC1CCC1)O[B-](F)(F)F | CSC(F)(CC1CCC1)OB(F)F | 33.9 ± 0.9 | +21.7 ± 0.9
CC(=O)C(C=[NH2+])CCl | C/C(=C/C=[NH2+])OCCl | 66.2 ± 0.6 | +6.2 ± 0.6
CC(N)CC(=O)N1BC1 | C=C(OC(C)N)N1BC1 | 63.2 ± 0.6 | +20.6 ± 0.6
CC1=NN(C=O)CO1 | CC1=NOC=NCO1 | 85.5 ± 0.6 | +38.7 ± 0.6
FC1(Cl)C=CC(=S)C1 | FC1C=C(Cl)CC1=S | 64.4 ± 0.6 | +8.9 ± 0.6
CC1=CCSC(N)C1 | C=C[C@]1(C)C[C@@H](N)S1 | 63.1 ± 2.1 | +15.7 ± 0.6
BrC#CC#CC1CO1 | BrC#CC1=C=CCO1 | 66.2 ± 0.6 | +17.1 ± 0.6
CS/C(S)=C/F | CC(F)C(=S)S | 73.9 ± 2.0 | -12.1 ± 0.4
CCC1=C=NNC1C | CC[C@]1(C#N)N[C@H]1C | 18.0 ± 2.1 | -69.6 ± 0.6
OC1=CC(Cl)O1 | OC1(Cl)C=CO1 | 51.2 ± 0.4 | +3.3 ± 0.4